Calculated relative energies of isomers, kJ/mol (electronic energies, gas phase; best shapes found; ±2 kJ/mol)

C[C@@H]1CBN[C@H]1C < C/C=C(\C)CBN < CCC1(C)CB1N
0, 39, 109